Computed reactant, transition state and product (gas phase, no zero-point energy; ±0.7 kcal/mol)

CN(C)/C=C\C(F)F.[Br-] → CBr.C[N-]/C=C\C(F)F (substitution at carbon)

18
reactant, positions in Å
C 1.739 0.845 0.022
C 0.402 0.931 -0.247
N -0.594 0.036 -0.243
C -0.412 -1.356 0.097
C -1.978 0.490 -0.334
C 2.550 -0.268 0.527
F 2.724 -1.308 -0.376
F 2.022 -0.881 1.643
H 2.294 1.758 -0.130
H 0.057 1.915 -0.537
H -0.416 -1.514 1.178
H 0.525 -1.728 -0.304
H -1.234 -1.918 -0.341
H -2.487 0.416 0.627
H -2.026 1.525 -0.657
H -2.535 -0.105 -1.052
H 3.553 0.061 0.795
Br -5.080 1.703 -0.891

18
transition state, 44.9 kcal/mol above the reactant
C 1.720 0.824 0.377
C 0.405 0.876 -0.086
N -0.537 -0.004 -0.344
C -0.303 -1.409 -0.114
C -2.575 0.791 -0.642
C 2.547 -0.303 0.765
F 2.784 -1.253 -0.237
F 2.041 -1.094 1.801
H 2.221 1.779 0.460
H 0.076 1.900 -0.285
H -0.110 -1.637 0.940
H 0.552 -1.789 -0.683
H -1.190 -1.968 -0.423
H -2.505 1.062 0.391
H -2.090 1.404 -1.375
H -2.823 -0.220 -0.897
H 3.531 0.025 1.096
Br -4.641 1.623 -0.965

18
product, 40.0 kcal/mol relative to the reactant
C 1.826 0.745 0.413
C 0.504 0.812 -0.069
N -0.452 -0.043 -0.336
C -0.173 -1.446 -0.103
C -3.057 1.004 -0.740
C 2.660 -0.368 0.807
F 2.923 -1.333 -0.184
F 2.171 -1.174 1.850
H 2.328 1.699 0.503
H 0.207 1.846 -0.269
H 0.031 -1.665 0.951
H 0.694 -1.806 -0.668
H -1.041 -2.037 -0.406
H -2.786 1.192 0.287
H -2.390 1.503 -1.425
H -3.115 -0.053 -0.949
H 3.640 -0.026 1.140
Br -4.863 1.754 -1.020

Bond lengths, start to saddle to product (Å; atoms in order): N3–C5 1.46, 2.21, 2.84; C5–Br18 3.38, 2.25, 1.98